Computed reactions, easiest found (gas phase, electronic energies; products in contact)

**CC(=O)CC(=O)CC(=O)[O-]**

| product | barrier (kcal/mol) | reaction energy (kcal/mol) | kind |
|---|---|---|---|
| C/C([O-])=C\C(=O)CC(=O)O | 9.9 ± 0.4 | +0.5 ± 0.4 | [1,5] hydrogen shift |
| C=C([O-])CC(C)=O.O=C=O | 18.4 ± 0.4 | +17.9 ± 0.4 | dissociation |
| C=C([O-])CC(=O)OC(C)=O | 31.7 ± 0.5 | +23.4 ± 0.5 | [1,5] shift of a group |
| CC(=O)CC(=O)/C=C(\[O-])O | 42.3 ± 0.5 | +2.5 ± 0.4 | [1,3] hydrogen shift |

**N#CC(=O)CC(=O)[O-]**

| product | barrier (kcal/mol) | reaction energy (kcal/mol) | kind |
|---|---|---|---|
| C=C([O-])C#N.O=C=O | 8.3 ± 0.6 | +4.5 ± 0.6 | dissociation |
| O=C1CC(=O)O1.[C-]#N | 27.6 ± 0.6 | +22.8 ± 0.6 | loss of cyanide |
| C=C=O.N#CC(=O)[O-] | 31.7 ± 0.6 | +13.3 ± 0.6 | loss of ketene |
| N#CC(=O)/C=C(/[O-])O | 36.1 ± 0.6 | -15.1 ± 0.6 | [1,3] hydrogen shift |
| N#CC1(O)C=C([O-])O1 | 56.0 ± 0.6 | +31.4 ± 0.6 |  |

**O=C([O-])CC(=O)c1ccc(Cl)cc1**

| product | barrier (kcal/mol) | reaction energy (kcal/mol) | kind |
|---|---|---|---|
| O=C(/C=C(\[O-])O)c1ccc(Cl)cc1 | 39.9 ± 0.9 | +4.0 ± 0.9 | [1,3] hydrogen shift |
| O=C(/C=C(/[O-])O)c1ccc(Cl)cc1 | 41.7 ± 0.9 | -8.6 ± 0.9 | [1,3] hydrogen shift |

**CC(=O)C(=O)CC(=O)[O-]**

| product | barrier (kcal/mol) | reaction energy (kcal/mol) | kind |
|---|---|---|---|
| C=C([O-])C(C)=O.O=C=O | 16.4 ± 0.4 | +10.9 ± 0.4 | dissociation |
| C=C([O-])C(=O)CC(=O)O | 19.5 ± 0.4 | +15.4 ± 0.4 | [1,6] hydrogen shift |
| CC1(O)OC([O-])=CC1=O | 29.2 ± 0.4 | -4.8 ± 0.4 |  |
| C=C([O-])OC(=O)C(C)=O | 34.3 ± 0.4 | +22.9 ± 0.4 | [1,3] shift of a group |
| CC(=O)C(=O)/C=C(/[O-])O | 42.9 ± 0.4 | -7.8 ± 0.4 | [1,3] hydrogen shift |
| CC(=O)C(=O)/C=C(\[O-])O | 43.6 ± 0.4 | +3.8 ± 0.4 | [1,3] hydrogen shift |